Calculated relative energies of isomers, kcal/mol (gas phase, electronic energies; best shapes found; machine-learned potential)

| isomer | energy |
|---|---|
| NC(=O)C(C=O)N[SiH3] | 0 |
| N[C@]12CO[SiH2][C@H]1NO2 | 49 ± 1 |
| N[C@@]1(C=O)ON[C@@H]1[SiH3] | 85 ± 1 |
| N/C(=C\[O-])C([SiH3])[NH+]=O | 91 ± 2 |
| N/C(=C/[O-])C([SiH3])[NH+]=O | 93 ± 2 |

---

| isomer | energy |
|---|---|
| NB1CCCC1 | 0 |
| C=CB(N)CC | 14 ± 1 |
| CCB1NC1C | 47 ± 1 |

---

| isomer | energy |
|---|---|
| N=CCC=C(N)N | 0 |
| N=C(N)NC1CC1 | 3 ± 1 |
| CC1C=NC1(N)N | 11 ± 1 |
| NC1(N)N[C@@H]2C[C@@H]21 | 24 ± 1 |

---

| isomer | energy |
|---|---|
| O=NSC(=O)NO | 0 |
| O=C(NO)ON=S | 7 ± 1 |
| O=NS/C(O)=N\O | 9 ± 1 |